Calculated barriers (electronic energies, gas phase; relative to separate molecules; ±3 kJ/mol)

CPO[C@@H]1[CH2:1][C@@H:2]1[NH2:3] → CPOC([CH3:1])[CH:2]=[NH:3] (rearrangement): broken C1-C2, N3-H4; formed C1-H4; barrier 230 kJ/mol


C1=[N:1]OC[NH:2]1.O[C:4](C1OS1)=[O:3] → O[C:4](C1OS1)([N:1]1C=[N:2]CO1)[OH:3] (addition): broken N2-H5; formed N1-C4, H5-O3; barrier 136 kJ/mol

C1=NOC[NH:1]1.O[C:3](C1OS1)=[O:2] → O[C:3](C1OS1)([N:1]1C=NOC1)[OH:2] (addition): broken N1-H4; formed N1-C3, H4-O2; barrier 156 kJ/mol